Computed reactant, transition state and product (gas phase, electronic energies; from a machine-learned potential, ±0.03 eV)

CC/N=N/[C@]1(Br)C=C[C@@H]1C → C/C=C/C=C(Br)\N=N\CC (ring opening)

21
reactant, positions in Å
C -0.43 2.57 1.43
C 0.88 2.24 0.74
N 0.62 1.22 -0.29
N 1.08 0.11 0.02
C 0.79 -0.90 -0.98
Br 2.53 -1.48 -1.63
C -0.23 -0.65 -2.06
C -1.03 -1.64 -1.63
C -0.13 -2.07 -0.48
C -0.70 -1.95 0.92
H -1.19 2.86 0.71
H -0.80 1.71 1.99
H -0.29 3.39 2.13
H 1.63 1.87 1.44
H 1.26 3.11 0.22
H -0.27 0.08 -2.85
H -1.98 -2.01 -1.97
H 0.34 -3.04 -0.63
H 0.08 -2.07 1.67
H -1.17 -0.98 1.07
H -1.45 -2.72 1.07

21
transition state, 1.48 eV above the reactant
C -0.70 2.30 1.54
C 0.62 2.06 0.83
N 0.44 1.12 -0.27
N 1.35 0.27 -0.31
C 1.27 -0.67 -1.38
Br 3.03 -1.06 -1.98
C 0.19 -0.87 -2.28
C -0.81 -1.40 -1.50
C -0.20 -1.95 -0.34
C -0.82 -1.85 1.01
H -1.46 2.63 0.82
H -1.06 1.39 2.02
H -0.59 3.07 2.30
H 1.40 1.71 1.51
H 0.96 2.99 0.37
H 0.20 -0.67 -3.34
H -1.88 -1.34 -1.67
H 0.59 -2.66 -0.49
H -0.33 -2.49 1.74
H -0.78 -0.82 1.36
H -1.88 -2.12 0.96

21
product, -0.14 eV relative to the reactant
C -0.06 2.08 1.46
C 1.24 2.06 0.68
N 1.02 1.30 -0.56
N 1.69 0.26 -0.60
C 1.44 -0.50 -1.78
Br 2.91 -0.46 -2.95
C 0.35 -1.24 -2.03
C -0.80 -1.41 -1.14
C -0.75 -1.53 0.19
C -1.94 -1.74 1.06
H -0.87 2.49 0.85
H -0.34 1.08 1.77
H 0.05 2.70 2.35
H 2.05 1.61 1.25
H 1.52 3.07 0.38
H 0.33 -1.77 -2.97
H -1.76 -1.50 -1.63
H 0.22 -1.48 0.68
H -1.86 -2.68 1.61
H -2.03 -0.94 1.80
H -2.86 -1.76 0.47

Changing bonds at start, saddle and product (Å; atoms numbered as listed): C5–C9 1.57, 2.21, 3.11


C#CC(C)(O)CS → C=C=C(C)O.C=S

15
reactant, positions in Å
C -0.50 2.34 -0.61
C -0.43 1.16 -0.35
C -0.34 -0.27 -0.02
C -0.62 -1.11 -1.25
O -1.31 -0.63 0.95
C 1.07 -0.58 0.51
S 1.44 0.23 2.09
H -0.58 3.37 -0.84
H -1.63 -0.90 -1.61
H -0.56 -2.17 -0.99
H 0.09 -0.89 -2.04
H -1.06 -0.20 1.77
H 1.82 -0.32 -0.23
H 1.13 -1.65 0.72
H 1.44 1.48 1.61

15
transition state, 1.88 eV above the reactant
C -0.02 2.20 0.15
C -0.53 1.12 -0.32
C -0.58 -0.26 -0.18
C -0.46 -1.16 -1.37
O -1.52 -0.76 0.70
C 1.15 -0.54 0.67
S 1.72 0.55 1.84
H -0.25 3.24 0.00
H -1.44 -1.24 -1.85
H -0.15 -2.15 -1.06
H 0.25 -0.76 -2.09
H -1.56 -0.17 1.47
H 1.76 -0.66 -0.21
H 0.73 -1.46 1.06
H 0.86 1.91 0.88

15
product, 1.05 eV relative to the reactant
C 0.07 2.19 0.03
C -0.46 1.01 -0.18
C -0.97 -0.19 -0.36
C -0.71 -1.06 -1.54
O -1.80 -0.79 0.55
C 1.74 -0.73 1.21
S 2.29 0.24 2.37
H -0.41 3.10 -0.31
H -1.65 -1.29 -2.05
H -0.27 -2.00 -1.21
H -0.03 -0.57 -2.23
H -1.94 -0.19 1.29
H 2.13 -0.70 0.20
H 0.95 -1.45 1.40
H 1.02 2.29 0.55

Bond lengths, start to saddle to product (Å; atoms in order): C3–C6 1.53, 1.95, 3.17; S7–H15 1.34, 1.88, 3.02; C1–H15 3.07, 1.18, 1.09